Computed reactant, transition state and product (electronic energies, gas phase; ±0.6 kcal/mol)

O=C=C1CSC1O → O=C=C(C=[OH+])C[S-] (ring opening)

11
reactant, positions in Å
O -0.1 -2.6 1.4
C 0.0 -1.5 1.0
C 0.1 -0.3 0.5
C -0.2 1.0 1.1
S -0.1 1.8 -0.6
C 0.3 0.1 -1.0
O -0.6 -0.6 -1.8
H -1.2 1.1 1.5
H 0.6 1.4 1.8
H 1.3 -0.1 -1.4
H -0.4 -0.4 -2.7

11
transition state, 28.4 kcal/mol above the reactant
O -1.1 -2.2 1.4
C -0.5 -1.4 0.8
C -0.0 -0.3 0.3
C -0.1 1.1 1.0
S -0.5 2.3 -0.3
C 0.4 -0.2 -1.0
O 0.2 -1.3 -1.8
H -0.9 1.0 1.8
H 0.8 1.3 1.5
H 0.8 0.7 -1.4
H 0.6 -1.1 -2.7

11
product, 26.2 kcal/mol relative to the reactant
O -0.4 -2.3 1.6
C -0.2 -1.4 0.9
C -0.1 -0.2 0.2
C -0.2 1.1 1.0
S 0.1 2.5 -0.1
C 0.2 -0.2 -1.1
O 0.3 -1.4 -1.8
H -1.2 1.2 1.5
H 0.6 1.1 1.8
H 0.3 0.7 -1.6
H 0.4 -1.2 -2.7

Bond lengths, start to saddle to product (Å; atoms in order): S5–C6 1.86, 2.76, 2.90


C=C1OC(=O)SC(C)(CO)O1 → C=C(O)OC1(C)COC(=O)S1

19
reactant, positions in Å
C -2.6 1.3 -0.1
C -1.2 1.1 0.0
O -0.5 1.8 0.9
C 0.1 1.1 1.9
O 0.5 1.6 2.9
S 0.3 -0.7 1.6
C 0.4 -0.7 -0.2
C 0.0 -2.1 -0.7
C 1.8 -0.3 -0.7
O 2.2 1.0 -0.2
O -0.5 0.3 -0.8
H -3.0 2.0 0.5
H -3.1 0.7 -0.9
H 0.7 -2.8 -0.2
H -1.0 -2.3 -0.4
H 0.1 -2.1 -1.7
H 1.8 -0.3 -1.8
H 2.5 -1.0 -0.3
H 1.6 1.6 -0.6

19
transition state, 38.2 kcal/mol above the reactant
C -2.6 1.4 -0.2
C -1.2 1.1 -0.2
O -0.3 1.9 0.4
C 0.7 0.8 1.8
O 1.0 1.5 2.7
S 0.1 -0.7 1.6
C 0.2 -0.7 -0.2
C 0.1 -2.2 -0.7
C 1.6 -0.2 -0.5
O 1.8 1.0 0.3
O -0.8 0.0 -0.9
H -3.0 2.2 0.2
H -3.2 0.7 -0.7
H 0.9 -2.8 -0.3
H -0.9 -2.6 -0.5
H 0.3 -2.1 -1.8
H 1.7 0.1 -1.5
H 2.4 -0.9 -0.2
H 1.0 1.6 0.1

19
product, -6.1 kcal/mol relative to the reactant
C -2.7 1.0 -0.2
C -1.4 1.1 -0.3
O -0.7 2.2 0.1
C 1.3 0.7 1.8
O 1.6 1.3 2.7
S 0.1 -0.6 1.6
C 0.3 -0.7 -0.2
C 0.1 -2.1 -0.7
C 1.7 -0.2 -0.4
O 2.0 0.9 0.6
O -0.6 0.2 -0.9
H -3.2 1.8 0.2
H -3.2 0.1 -0.5
H 0.8 -2.8 -0.2
H -0.9 -2.4 -0.5
H 0.3 -2.1 -1.8
H 1.9 0.2 -1.4
H 2.4 -1.0 -0.2
H 0.2 2.3 -0.3

Bond lengths, start to saddle to product (Å; atoms in order): O3–C4 1.37, 2.06, 3.00; O10–H19 0.96, 1.06, 2.43; O3–H19 2.65, 1.41, 0.96; C4–O10 2.95, 1.84, 1.36


CN/C(N)=N/C(C)C → C[NH2+]C(=N)[N-]C(C)C ([1,3] hydrogen shift)

21
reactant, positions in Å
C 0.7 2.6 -1.2
N -0.6 2.1 -1.0
C -0.8 0.8 -0.4
N -2.1 0.4 -0.4
N 0.3 0.2 0.1
C 0.1 -1.1 0.8
C 1.2 -1.2 1.8
C 0.0 -2.2 -0.2
H 1.2 2.6 -0.2
H 0.6 3.6 -1.6
H 1.3 1.9 -1.9
H -1.3 2.2 -1.7
H -2.3 -0.5 0.2
H -2.8 1.1 -0.2
H -0.9 -1.1 1.3
H 2.2 -1.3 1.2
H 1.2 -0.4 2.5
H 1.1 -2.2 2.3
H -0.8 -2.1 -0.9
H 1.0 -2.2 -0.8
H -0.0 -3.2 0.3

21
transition state, 47.9 kcal/mol above the reactant
C 0.6 2.7 -0.7
N -0.7 2.1 -0.7
C -0.8 0.8 -0.1
N -1.7 1.0 0.9
N -0.0 -0.2 -0.6
C -0.1 -1.5 0.1
C 0.7 -1.4 1.4
C 0.4 -2.5 -0.8
H 1.0 2.8 0.3
H 0.5 3.7 -1.1
H 1.3 2.1 -1.3
H -1.1 2.1 -1.6
H -1.9 0.3 1.5
H -1.5 2.2 0.3
H -1.2 -1.7 0.4
H 1.7 -1.2 1.2
H 0.3 -0.6 2.1
H 0.6 -2.4 1.9
H -0.2 -2.6 -1.7
H 1.4 -2.3 -1.1
H 0.3 -3.5 -0.4

21
product, 31.6 kcal/mol relative to the reactant
C 0.6 2.7 -0.6
N -0.7 2.1 -0.6
C -0.9 0.8 0.1
N -1.7 1.0 1.1
N -0.1 -0.1 -0.5
C -0.2 -1.4 0.1
C 0.7 -1.5 1.4
C 0.3 -2.4 -0.9
H 0.9 2.8 0.4
H 0.7 3.6 -1.2
H 1.3 1.9 -1.1
H -1.0 2.0 -1.6
H -1.9 0.1 1.6
H -1.4 2.7 -0.2
H -1.2 -1.7 0.4
H 1.7 -1.2 1.1
H 0.3 -0.7 2.1
H 0.7 -2.5 1.8
H -0.3 -2.4 -1.8
H 1.4 -2.2 -1.2
H 0.4 -3.4 -0.5

Changing bonds at start, saddle and product (Å; atoms numbered as listed): N4–H14 1.01, 1.35, 2.18; N2–H14 2.44, 1.27, 1.02